Calculated start, saddle point and product (gas phase, electronic energies; from a machine-learned potential, ±3 kJ/mol)

C=CC(C)(S)CCN=N → C[C@@H]1NN=CC[C@@]1(C)S

Reactant (Å):
C 0.756 2.580 -0.798
C 0.883 1.296 -0.462
C -0.135 0.475 0.279
C -1.388 1.262 0.636
S 0.668 -0.143 1.819
C -0.548 -0.748 -0.565
C 0.540 -1.768 -0.875
N 0.642 -2.957 -0.007
N -0.262 -3.056 0.837
H 1.547 3.087 -1.331
H -0.122 3.159 -0.550
H 1.795 0.775 -0.731
H -1.903 1.588 -0.271
H -2.061 0.634 1.215
H -1.146 2.140 1.233
H 1.134 1.055 2.194
H -1.375 -1.254 -0.070
H -0.929 -0.346 -1.506
H 1.538 -1.333 -0.863
H 0.406 -2.185 -1.876
H -0.074 -3.920 1.358

Transition state (Å), 175 kJ/mol above it:
C 1.255 0.845 -1.053
C 1.060 0.439 0.266
C -0.375 0.270 0.680
C -1.136 1.595 0.706
S -0.401 -0.475 2.357
C -1.041 -0.711 -0.364
C -0.096 -1.376 -1.346
N 0.978 -2.064 -0.880
N 1.274 -1.649 0.309
H 2.260 1.004 -1.422
H 0.491 1.457 -1.518
H 1.838 0.474 1.013
H -1.124 2.061 -0.279
H -2.177 1.420 0.981
H -0.695 2.288 1.421
H -1.190 0.455 2.911
H -1.543 -1.494 0.203
H -1.801 -0.170 -0.931
H 0.679 -0.305 -1.640
H -0.517 -1.757 -2.268
H 2.223 -1.964 0.521

Product (Å), at -113 kJ/mol:
C 1.293 0.936 -1.104
C 1.052 0.191 0.208
C -0.429 0.112 0.610
C -1.052 1.483 0.809
S -0.445 -0.821 2.192
C -1.161 -0.684 -0.470
C -0.343 -1.849 -0.944
N 0.892 -2.066 -0.680
N 1.535 -1.183 0.161
H 2.362 0.941 -1.318
H 0.961 1.971 -1.050
H 1.599 0.687 1.013
H -1.017 2.060 -0.115
H -2.099 1.382 1.095
H -0.535 2.036 1.592
H -1.645 -0.370 2.581
H -2.119 -1.040 -0.088
H -1.388 -0.032 -1.321
H 0.789 0.448 -1.936
H -0.814 -2.596 -1.571
H 2.527 -1.262 0.005

Changing bonds at start, saddle and product (Å; atoms numbered as listed): C7–H19 1.09, 1.35, 2.75; C1–H19 3.99, 1.41, 1.09; C2–N9 4.68, 2.10, 1.46